Isomers by computed energy, kJ/mol (electronic energies, gas phase; best shapes found; from a machine-learned potential)

CC12CP1/C(=C\Cl)CS2 < C#CC(Cl)P(C)C(C)=S < CC1(S)CP1C=C=CCl < C#CC(Cl)PCC(C)=S < C#C[C@@H](Cl)P1C[C@]1(C)S
0, 131 ± 3, 133 ± 3, 146 ± 3, 150 ± 3

C[C@@]12CN[C@]1(C)PN[C@@H]2N < C[C@H]1CN[C@]1(C)PNC=N ≈ C[C@H]1CN[C@]1(C)P/N=C/N < C[C@@]1(CN)CN[C@]1(C)P=N
0, 34 ± 3, 34 ± 3, 77 ± 3

C=C1OCC(F)(Br)S1 < C=CSC(F)(Br)C=O < F[C@@]12CO[C@]1(CBr)S2
0, 34 ± 2, 97 ± 2

C/C=C1\OC(C)(C)C\C1=C\Br < CC(C(=O)C#CBr)C(C)(C)C < C=CC(=C=CBr)OC(C)(C)C < C/C=C(/C#CBr)OC(C)(C)C
0, 122 ± 3, 148 ± 3, 178 ± 3

C=CC(=O)C#CC(C)Cl < C=CC(O)=C=C=C(C)Cl < C=CC(O)=C=C1CC1Cl
0, 51 ± 3, 116 ± 3

CC(N)C#CC=C=O < CC(N)C#CC#CO < NC1CC1=C=C=CO < CC1N/C1=C/C#CO < CC1NC1=C=C=CO < CC1C#C[C-]=C(O)[NH2+]1
0, 114 ± 2, 147 ± 2, 152 ± 2, 156 ± 2, 346 ± 2

OCC1CCOC1 < C=CC(CO)CO < OC[C@@H]1C[C@H]1CO < C[C@@H]1OC[C@H]1CO
0, 34 ± 1, 59 ± 1, 62 ± 1

C=C(Cl)C=S < ClC1=CSC1 < Cl/C=C1\CS1 < C=C=CSCl
0, 11 ± 2, 39 ± 2, 79 ± 2

CSC1=C(C#N)C1=O < COC1=C(C#N)C1=S < CN=C=C1C(=O)C1=S
0, 70 ± 2, 126 ± 3

CC(C)(NO)C1CCC(=O)N1 < CC(C)(NO)C1CCC(O)=N1 < CCC(N=C=O)C(C)(C)NO < CCC1N=C(O)ONC1(C)C < CC1(C)[C@@H]2CC[C@@](O)(N2)N1O < CC(C)([NH2+][O-])C1CCC(O)=N1 < C/C=C(O)\N=C\C(C)(C)NO
0, 45 ± 3, 46 ± 3, 52 ± 3, 71 ± 3, 124 ± 3, 151 ± 3